Calculated start, saddle point and product (gas phase, electronic energies; machine-learned potential, ±0.6 kcal/mol)

C=NC(O)C(=O)Cl → C=NC=O.Cl.[C-]#[O+]

Reactant (Å):
C 1.898 -0.408 -0.034
N 1.064 0.462 0.362
C -0.314 0.091 0.452
O -0.578 -1.223 0.025
C -1.133 1.067 -0.403
O -0.761 1.911 -1.133
Cl -2.893 0.739 -0.172
H 1.622 -1.421 -0.317
H 2.940 -0.116 -0.089
H -0.628 0.239 1.490
H -1.518 -1.389 0.138

Transition state (Å), 30.7 kcal/mol above it:
C 1.943 0.235 -0.182
N 1.231 -0.014 0.831
C -0.128 -0.152 0.828
O -0.585 -1.361 0.888
C -0.957 0.494 -0.941
O -1.045 0.950 -1.980
Cl -3.015 -0.271 -0.003
H 1.519 0.368 -1.176
H 3.014 0.322 -0.053
H -0.687 0.638 1.321
H -1.593 -1.258 0.786

Product (Å), at 2.8 kcal/mol:
C 2.165 -0.081 0.185
N 1.408 -0.063 1.203
C 0.044 -0.269 1.040
O -0.441 -1.325 0.701
C -0.825 1.203 -1.796
O -1.492 1.460 -2.666
Cl -3.372 -0.394 0.339
H 1.783 -0.206 -0.827
H 3.233 0.037 0.325
H -0.570 0.594 1.324
H -2.235 -1.002 0.492

Changing bonds at start, saddle and product (Å; atoms numbered as listed): C3–C5 1.53, 2.06, 3.31; O4–H11 0.96, 1.02, 1.84; C5–Cl7 1.81, 2.39, 3.69; Cl7–H11 2.55, 1.90, 1.30


CC(C)N(C#N)N(C)SCS → C=NSCS.CC(C)N=C=N

Reactant (Å):
C -1.315 0.345 2.063
C 0.123 -0.005 1.707
C 0.297 -1.491 1.461
N 0.630 0.754 0.550
C 1.104 1.987 0.777
N 1.537 3.053 0.946
N -0.051 0.558 -0.685
C -0.966 1.661 -1.015
S 1.031 0.225 -1.983
C 0.834 -1.562 -2.101
S 1.718 -2.122 -3.567
H -1.605 -0.177 2.974
H -1.430 1.415 2.231
H -1.991 0.033 1.267
H 0.778 0.301 2.525
H 1.336 -1.727 1.239
H -0.327 -1.811 0.628
H -0.006 -2.047 2.347
H -0.439 2.604 -1.189
H -1.663 1.794 -0.193
H -1.509 1.384 -1.913
H -0.220 -1.822 -2.139
H 1.308 -2.061 -1.259
H 0.946 -1.485 -4.454

Transition state (Å), 32.1 kcal/mol above it:
C -0.905 0.308 2.188
C 0.437 -0.305 1.820
C 0.309 -1.781 1.497
N 1.065 0.367 0.667
C 1.075 1.628 0.634
N 0.977 2.807 0.425
N -0.778 0.677 -1.209
C -1.175 1.998 -1.056
S 0.196 0.425 -2.494
C 0.687 -1.266 -2.138
S 1.745 -1.894 -3.449
H -1.313 -0.189 3.067
H -0.809 1.371 2.407
H -1.603 0.180 1.361
H 1.129 -0.186 2.659
H 1.275 -2.202 1.221
H -0.385 -1.921 0.668
H -0.074 -2.325 2.360
H -0.321 2.538 -0.407
H -2.078 2.078 -0.457
H -1.191 2.614 -1.958
H -0.198 -1.877 -1.994
H 1.272 -1.236 -1.219
H 0.787 -1.999 -4.377

Product (Å), at -11.1 kcal/mol:
C -0.613 0.690 2.377
C 0.527 -0.281 2.127
C 0.023 -1.616 1.604
N 1.519 0.247 1.187
C 1.426 1.259 0.520
N 1.503 2.318 -0.102
N -1.310 0.344 -1.380
C -2.177 1.280 -1.329
S -0.159 0.405 -2.624
C 0.770 -1.073 -2.177
S 2.017 -1.378 -3.438
H -1.289 0.288 3.131
H -0.243 1.654 2.725
H -1.177 0.846 1.456
H 1.070 -0.450 3.059
H 0.855 -2.290 1.410
H -0.534 -1.465 0.680
H -0.638 -2.080 2.336
H 1.140 2.286 -1.048
H -2.914 1.236 -0.535
H -2.222 2.114 -2.029
H 0.086 -1.910 -2.075
H 1.304 -0.916 -1.242
H 1.159 -1.699 -4.414

Changing bonds at start, saddle and product (Å; atoms numbered as listed): N4–N7 1.42, 2.65, 3.82; C8–H19 1.09, 1.20, 3.48; N6–H19 2.94, 1.56, 1.01


C#COC1=NC1NC → C#COC(C#N)NC

Reactant (Å):
C -0.535 -2.664 -2.502
C -0.257 -2.226 -1.422
O 0.083 -1.788 -0.222
C -0.582 -0.668 0.175
N -1.445 0.121 -0.251
C -0.670 0.261 1.237
N 0.272 1.255 1.476
C 1.176 1.594 0.390
H -0.782 -3.049 -3.458
H -1.346 0.078 2.060
H -0.145 2.066 1.906
H 1.711 0.698 0.078
H 0.664 2.009 -0.480
H 1.905 2.312 0.754

Transition state (Å), 8.5 kcal/mol above it:
C -0.003 -2.467 -2.362
C 0.134 -1.952 -1.273
O 0.221 -1.358 -0.146
C -1.242 -0.287 0.085
N -2.164 -0.146 -0.655
C -0.847 0.345 1.298
N 0.173 1.133 1.372
C 1.090 1.416 0.265
H -0.083 -2.974 -3.288
H -1.456 0.233 2.185
H 0.329 1.611 2.247
H 1.370 0.468 -0.187
H 0.579 2.037 -0.466
H 1.950 1.939 0.667

Product (Å), at -34.9 kcal/mol:
C 0.209 -2.223 -1.366
C -0.033 -1.781 -0.275
O -0.304 -1.340 0.924
C -1.749 0.338 0.010
N -2.573 0.552 -0.770
C -0.710 0.072 1.023
N 0.317 1.025 0.952
C 1.046 1.183 -0.303
H 0.415 -2.616 -2.329
H -1.160 0.100 2.011
H 0.926 0.951 1.753
H 1.687 0.336 -0.542
H 0.331 1.318 -1.112
H 1.651 2.085 -0.233

Bond lengths, start to saddle to product (Å; atoms in order): O3–C4 1.36, 1.83, 2.39; N5–C6 1.68, 2.41, 2.63; O3–C6 2.63, 2.48, 1.47